Computed reactant, transition state and product (electronic energies, gas phase; from a machine-learned potential, ±0.06 eV)

CC(C)[SiH](C)N=O → CC(C)[Si]1(C)NO1

Reactant (Å):
C 0.6 -1.3 -1.2
C 0.5 -0.6 0.2
C 0.2 -1.7 1.2
Si -0.7 0.8 0.2
C -0.4 2.1 -1.0
N -0.6 1.4 1.9
O -0.2 2.6 2.0
H 0.8 -0.5 -2.0
H 1.3 -2.1 -1.3
H -0.4 -1.7 -1.5
H 1.5 -0.2 0.4
H -0.7 -2.2 1.0
H 0.2 -1.3 2.2
H 1.0 -2.5 1.2
H -2.1 0.2 0.1
H 0.6 2.5 -0.9
H -0.5 1.7 -2.0
H -1.1 2.9 -0.9

Transition state (Å), 1.71 eV above it:
C 0.6 -1.2 -1.1
C 0.6 -0.5 0.2
C 0.5 -1.5 1.4
Si -0.6 0.9 0.3
C -0.5 2.0 -1.2
N -1.4 1.0 1.9
O -0.6 2.0 1.6
H 0.8 -0.5 -2.0
H 1.4 -2.0 -1.2
H -0.3 -1.7 -1.3
H 1.6 -0.0 0.3
H -0.5 -2.0 1.3
H 0.5 -1.1 2.3
H 1.2 -2.3 1.3
H -2.2 0.7 0.3
H 0.6 2.4 -1.3
H -0.7 1.5 -2.1
H -1.1 2.8 -1.1

Product (Å), at -1.49 eV:
C 0.6 -1.3 -1.1
C 0.8 -0.5 0.2
C 0.7 -1.4 1.4
Si -0.5 0.9 0.3
C -0.5 1.9 -1.3
N -1.8 0.6 1.2
O -0.7 1.7 1.7
H 0.8 -0.7 -2.0
H 1.4 -2.1 -1.1
H -0.3 -1.8 -1.2
H 1.8 -0.0 0.2
H -0.2 -1.9 1.5
H 0.8 -0.8 2.3
H 1.5 -2.1 1.4
H -2.6 1.3 1.0
H 0.5 2.3 -1.6
H -0.9 1.4 -2.1
H -1.1 2.8 -1.1

Bond lengths, start to saddle to product (Å; atoms in order): Si4–H15 1.48, 1.60, 2.32; Si4–O7 2.59, 1.75, 1.64; N6–H15 2.63, 1.78, 1.02


CC(C)([C@H](F)S)[C@@]1(C)CC1=O → C=C(C(C)=O)C(C)(C)C(F)S

Reactant (Å):
C 0.5 1.6 1.2
C 0.5 0.1 0.8
C -0.4 -0.3 -0.4
C -1.9 -0.1 -0.1
C -0.1 -1.7 -0.9
C -0.1 0.7 -1.6
F -0.8 0.4 -2.7
S 1.7 0.6 -2.0
C 0.4 -0.8 2.0
C 1.6 -0.7 1.2
O 2.8 -1.0 0.9
H 1.1 1.7 2.1
H 1.0 2.2 0.4
H -0.5 2.0 1.3
H -2.5 -0.4 -1.0
H -2.1 0.9 0.2
H -2.1 -0.7 0.7
H -0.4 -2.4 -0.1
H 0.9 -1.9 -1.1
H -0.7 -1.9 -1.8
H -0.3 1.7 -1.4
H 1.6 1.6 -2.9
H -0.1 -1.8 1.9
H 0.4 -0.4 3.0

Transition state (Å), 2.08 eV above it:
C 0.3 1.4 1.3
C 0.4 0.2 0.5
C -0.5 -0.2 -0.7
C -1.9 0.1 -0.4
C -0.3 -1.6 -1.1
C -0.0 0.8 -1.8
F -0.8 0.5 -2.9
S 1.7 0.5 -2.2
C 1.1 -0.6 2.7
C 1.3 -0.8 1.2
O 2.1 -1.5 0.7
H 0.6 0.8 2.4
H 1.2 2.0 1.4
H -0.6 2.0 1.2
H -2.5 -0.1 -1.2
H -2.1 1.2 -0.1
H -2.3 -0.5 0.5
H -0.7 -2.3 -0.3
H 0.7 -1.9 -1.3
H -0.9 -1.8 -2.0
H -0.2 1.8 -1.5
H 1.9 1.6 -2.9
H 1.8 -1.2 3.3
H 0.0 -0.7 3.0

Product (Å), at -0.89 eV:
C -0.3 1.3 1.4
C 0.1 0.2 0.7
C -0.6 -0.1 -0.7
C -2.0 0.3 -0.7
C -0.5 -1.6 -1.0
C 0.1 0.7 -1.8
F -0.5 0.5 -3.0
S 1.9 0.3 -2.0
C 1.6 -0.5 2.7
C 1.2 -0.6 1.2
O 1.9 -1.4 0.5
H 2.0 0.5 2.9
H 0.2 1.5 2.3
H -1.1 2.0 1.0
H -2.5 0.0 -1.6
H -2.1 1.4 -0.6
H -2.5 -0.1 0.2
H -1.0 -2.2 -0.2
H 0.5 -2.0 -1.2
H -1.1 -1.8 -1.9
H 0.0 1.8 -1.6
H 2.1 1.3 -2.9
H 2.3 -1.3 2.9
H 0.7 -0.6 3.3

Changing bonds at start, saddle and product (Å; atoms numbered as listed): C1–H12 1.09, 1.27, 2.87; C2–C9 1.58, 2.38, 2.59; C9–H12 2.65, 1.59, 1.09